Calculated relative energies of isomers, kcal/mol (gas phase, no zero-point energy; best shapes found; from a machine-learned potential)

isomer,energy
C/C=C1/CBCC1,0.0
BC=C1CCCC1,4.6 ± 0.5
B/C=C(/C=C)CC,18.5 ± 0.5
BC1CC=C1CC,32.4 ± 0.5

---

isomer,energy
CCC(=N)C(Cl)(CC)ON,0.0
CC[C@](Cl)(ON)[C@@H]1N[C@@H]1C,15.2 ± 0.7
C[CH-]/[NH+]=C/C(Cl)(CC)ON,33.1 ± 0.7

---

isomer,energy
N=CNCC(=N)CO,0.0
N/C=N/C(=C/O)CN,2.6 ± 0.6
N/C=N/C/C(N)=C\O,3.3 ± 0.6
N=CNC/C(N)=C\O,4.3 ± 0.6
NC1NC/C(=C\O)N1,6.5 ± 0.6

---

isomer,energy
C=C(NC(=O)OC)C(C)C,0.0
COC(=O)/N=C(\C)C(C)C,1.7 ± 0.7
COC(=O)/N=C(/C)C(C)C,1.9 ± 0.7
COC1N=C(C(C)C)CO1,19.9 ± 0.7

---

isomer,energy
CC1CCC(=O)N1N(C)C,0.0
C=C(C)N(C(C)=O)N(C)C,20.4 ± 0.7
C=C1OCC(C)N1N(C)C,35.2 ± 0.7
C=C(C)N(C(=C)O)N(C)C,43.8 ± 0.7

---

isomer,energy
CC1=CN=C(N)C(C)C1,0.0
C[C@H]1C=NC(=N)[C@@H](C)C1,4.7 ± 0.6
CC1=C(N)N=CC(C)C1,8.8 ± 0.6
CC1=C[C@H](C)[C@H](N)N=C1,12.1 ± 0.6
C[C@]12C=N[C@H](N)[C@@]1(C)C2,19.8 ± 0.7
C[C@H]1C=N[C@]2(N)C[C@@H]2C1,21.5 ± 0.7
CCC/C(C)=C\N=C=N,21.7 ± 0.6
C[C@H]1C=N[C@]2(N)[C@H]1[C@@H]2C,24.1 ± 0.6

---

isomer,energy
O=C(O)C1(F)CCOC1,0.0
O=C1OCOCCC1F,11.3 ± 0.6
O=C(OCO)C1(F)CC1,18.3 ± 0.7
O=COCC/C(F)=C\O,19.0 ± 0.6
O=C[C@]1(F)C[C@@H]1OCO,44.7 ± 0.6
O=C=C(F)CCOCO,49.2 ± 0.6

---

isomer,energy
O=C1CC([SiH3])C=N1,0.0
C=CC([SiH3])N=C=O,11.0 ± 0.5
C=CC1[SiH2]N1C=O,24.6 ± 0.5
C=CC1N=C(O)[SiH2]1,26.6 ± 0.5
N#COC/C=C/[SiH3],34.0 ± 0.5
N#COC/C=C\[SiH3],35.1 ± 0.5
C=C/C([SiH3])=N\[C]O,58.1 ± 0.5

---

isomer,energy
O=C1CCC(c2cccs2)=N1,0.0
C=CC(N=C=O)c1cccs1,19.4 ± 0.8
O=C=NC1(c2cccs2)CC1,23.7 ± 0.8
C=C/C(N=C=O)=C1/C=CCS1,24.7 ± 0.8
C=C/C(N=C=O)=C1\CC=CS1,28.5 ± 0.8
N#COC/C=C/c1cccs1,39.6 ± 0.8
C=CC1=NC(=O)[C@H]2C=CS[C@H]12,43.0 ± 0.8

---

isomer,energy
C#CC(C)/C=C(/C)C#N,0.0
C#C/N=C1\C(C)=CC1C,27.1 ± 0.6
C#CN=C=C(C)/C=C/C,34.9 ± 0.6
CC1=C2N=C=C[C@H](C)[C@@H]12,70.1 ± 0.7
C/C=C/C(C)=C1/C=C=N1,90.0 ± 2.1